Calculated reactions, lowest barriers found (gas phase, electronic energies; products apart; closed-shell steps only)

reactant: CCC(CC)=C(C)CCl
product: C.C=C(CC)C(=C)CCl
reaction energy: 0.84 ± 0.03 eV
barrier: 3.49 ± 0.09 eV

reactant: CCC(CC)=C(C)CCl
product: C.C=C(CC)/C(C)=C/Cl
reaction energy: 0.75 ± 0.03 eV
barrier: 3.54 ± 0.03 eV

reactant: CC1=CN(C)CC1(C)Br
product: CC1=C(C)C(Br)N(C)C1
reaction energy: -0.19 ± 0.03 eV
barrier: 0.40 ± 0.03 eV

reactant: CC1=CN(C)CC1(C)Br
product: CC1=CN(C)[C@@H](Br)[C@H]1C
reaction energy: -0.03 ± 0.03 eV
barrier: 2.37 ± 0.03 eV

reactant: C=CCC1=CC1
product: C=C1C[C@@H]2C[C@H]12
reaction energy: -0.84 ± 0.01 eV
barrier: 2.04 ± 0.01 eV

reactant: C=CCC1=CC1
product: CC1CC12C=C2
reaction energy: 0.66 ± 0.01 eV
barrier: 2.37 ± 0.01 eV

reactant: C=CCC1=CC1
product: C=C/C=C\C=C
reaction energy: -1.63 ± 0.01 eV
barrier: 2.54 ± 0.01 eV

reactant: C=CCC1=CC1
product: C1[C@@H]2CC23C[C@@H]13
reaction energy: 0.76 ± 0.01 eV
barrier: 2.79 ± 0.09 eV